Calculated start, saddle point and product (gas phase, electronic energies; machine-learned potential, ±0.03 eV)

CC/N=C(\Cl)CC → CC=C=NCC.Cl (loss of hydrogen chloride)

Reactant (Å):
C -1.94 2.14 0.23
C -1.20 1.26 -0.76
N -0.72 0.07 -0.09
C 0.49 -0.14 0.15
Cl 1.81 0.97 -0.34
C 1.00 -1.36 0.84
C 1.72 -2.31 -0.12
H -2.36 3.01 -0.28
H -1.26 2.50 1.01
H -2.75 1.59 0.71
H -0.39 1.81 -1.24
H -1.89 0.93 -1.54
H 0.14 -1.85 1.29
H 1.68 -1.05 1.64
H 2.58 -1.82 -0.58
H 1.05 -2.63 -0.91
H 2.07 -3.19 0.41

Transition state (Å), 1.62 eV above it:
C -1.71 2.07 0.12
C -1.19 1.25 -1.05
N -0.99 -0.13 -0.63
C -0.28 -0.81 0.01
Cl 1.93 1.25 0.79
C 0.69 -1.42 0.77
C 1.68 -2.34 0.08
H -1.88 3.09 -0.22
H -0.96 2.09 0.91
H -2.64 1.66 0.50
H -0.22 1.61 -1.37
H -1.88 1.24 -1.88
H 0.34 -1.72 1.76
H 1.31 -0.23 0.91
H 2.02 -1.90 -0.85
H 1.26 -3.32 -0.13
H 2.55 -2.47 0.72

Product (Å), at 1.18 eV:
C -1.86 1.95 0.24
C -1.18 1.17 -0.87
N -1.25 -0.27 -0.58
C -0.35 -0.86 -0.01
Cl 2.38 1.39 0.92
C 0.58 -1.57 0.60
C 1.66 -2.32 -0.13
H -1.86 3.01 -0.00
H -1.32 1.81 1.18
H -2.88 1.62 0.37
H -0.14 1.48 -0.98
H -1.69 1.33 -1.82
H 0.51 -1.65 1.68
H 1.61 0.36 0.76
H 1.62 -2.13 -1.20
H 1.56 -3.39 0.03
H 2.65 -2.03 0.23

Changing bonds at start, saddle and product (Å; atoms numbered as listed): C4-Cl5 1.79, 3.12, 3.66; C6-H14 1.09, 1.34, 2.19; Cl5-H14 2.83, 1.62, 1.29


CO[C@]1(C)CCO[C@]1(C)N → C=C(N)C(C)(CCO)OC

Reactant (Å):
C -0.01 -1.37 2.27
O 0.62 -0.75 1.18
C -0.23 -0.04 0.28
C -1.16 0.92 1.00
C -0.91 -1.04 -0.65
C 0.22 -1.46 -1.58
O 1.20 -0.42 -1.54
C 0.75 0.66 -0.69
C 0.10 1.71 -1.58
N 1.84 1.25 0.01
H -0.87 -1.98 1.96
H -0.35 -0.65 3.02
H 0.73 -2.03 2.73
H -1.76 1.47 0.29
H -1.84 0.38 1.66
H -0.57 1.62 1.59
H -1.72 -0.55 -1.20
H -1.35 -1.88 -0.10
H -0.12 -1.61 -2.60
H 0.70 -2.38 -1.23
H -0.19 2.58 -1.00
H 0.83 2.01 -2.33
H -0.77 1.31 -2.09
H 2.31 0.55 0.57
H 2.50 1.64 -0.65

Transition state (Å), 2.33 eV above it:
C 0.21 -1.55 2.04
O 0.76 -0.64 1.11
C -0.16 0.13 0.35
C -1.01 1.03 1.26
C -1.04 -0.74 -0.56
C -0.17 -1.53 -1.54
O 0.77 -0.71 -2.13
C 0.71 1.03 -0.51
C 0.17 1.72 -1.65
N 1.94 1.21 -0.10
H -0.46 -2.26 1.56
H -0.33 -1.03 2.84
H 1.05 -2.09 2.47
H -1.60 1.72 0.66
H -1.70 0.42 1.84
H -0.37 1.59 1.93
H -1.72 -0.08 -1.10
H -1.67 -1.39 0.06
H -0.84 -2.01 -2.27
H 0.32 -2.35 -0.99
H -0.88 1.97 -1.58
H 0.79 2.53 -2.02
H 0.30 0.66 -2.27
H 2.32 0.53 0.55
H 2.57 1.77 -0.65

Product (Å), at 0.62 eV:
C 0.24 -1.59 1.87
O 0.77 -0.66 0.96
C -0.17 0.21 0.31
C -1.03 0.96 1.33
C -1.07 -0.59 -0.64
C -0.37 -1.58 -1.55
O 0.25 -1.01 -2.69
C 0.72 1.25 -0.39
C 0.39 1.85 -1.54
N 1.81 1.62 0.38
H -0.54 -2.21 1.43
H -0.17 -1.10 2.76
H 1.06 -2.23 2.17
H -1.65 1.68 0.81
H -1.68 0.28 1.87
H -0.39 1.49 2.04
H -1.68 0.10 -1.23
H -1.77 -1.15 -0.02
H -1.11 -2.28 -1.95
H 0.36 -2.16 -0.97
H -0.51 1.62 -2.07
H 1.02 2.64 -1.94
H 0.75 -0.24 -2.40
H 2.22 0.86 0.89
H 2.49 2.18 -0.11

Changing bonds at start, saddle and product (Å; atoms numbered as listed): O7-C8 1.44, 2.38, 3.26; C9-H23 1.09, 1.24, 2.29; O7-H23 2.68, 1.45, 0.96


CCCC(=S)NC(C)=O → CC/C=C([S-])/[NH+]=C(/C)O ([1,5] hydrogen shift)

Reactant (Å):
C -1.25 -0.22 2.71
C 0.20 0.09 2.37
C 0.52 -0.15 0.90
C 0.01 0.89 -0.05
S -0.63 2.33 0.38
N 0.10 0.61 -1.40
C 0.67 -0.47 -2.07
C 0.48 -0.40 -3.57
O 1.23 -1.39 -1.52
H -1.93 0.40 2.13
H -1.45 -0.03 3.77
H -1.48 -1.26 2.51
H 0.44 1.12 2.63
H 0.86 -0.55 2.96
H 1.60 -0.22 0.74
H 0.14 -1.12 0.58
H -0.28 1.35 -1.98
H 0.67 0.60 -3.95
H 1.15 -1.11 -4.04
H -0.55 -0.66 -3.81

Transition state (Å), 1.58 eV above it:
C -1.05 -0.48 2.62
C 0.33 0.12 2.34
C 0.67 0.13 0.88
C 0.12 1.10 0.04
S -0.96 2.33 0.33
N 0.43 0.88 -1.36
C 0.32 -0.31 -1.92
C 0.25 -0.45 -3.39
O 0.24 -1.36 -1.20
H -1.82 0.08 2.09
H -1.28 -0.44 3.69
H -1.09 -1.52 2.31
H 0.35 1.15 2.72
H 1.09 -0.44 2.88
H 1.67 -0.20 0.60
H 0.25 -0.94 -0.12
H 0.29 1.69 -1.95
H 0.38 0.50 -3.89
H 1.02 -1.15 -3.72
H -0.72 -0.88 -3.65

Product (Å), at 1.44 eV:
C -0.87 -0.50 2.79
C 0.41 0.23 2.40
C 0.68 0.18 0.92
C 0.05 1.02 0.06
S -1.08 2.26 0.29
N 0.37 0.83 -1.36
C 0.19 -0.29 -2.00
C 0.26 -0.39 -3.47
O -0.08 -1.39 -1.36
H -1.72 -0.06 2.25
H -1.06 -0.41 3.86
H -0.81 -1.56 2.54
H 0.32 1.28 2.69
H 1.26 -0.20 2.93
H 1.49 -0.44 0.55
H -0.12 -1.17 -0.39
H 0.41 1.68 -1.89
H 0.46 0.58 -3.92
H 1.05 -1.09 -3.75
H -0.69 -0.77 -3.85

Changing bonds at start, saddle and product (Å; atoms numbered as listed): C3-H16 1.09, 1.53, 2.05; O9-H16 2.38, 1.15, 0.99